Partners for C=[N+]=[N-]: lowest computed barriers found (gas phase, electronic energies; reactants and products apart; from a machine-learned potential)

| partner | products | barrier (kJ/mol) | reaction energy (kJ/mol) |
|---|---|---|---|
| silane | C/N=N\[SiH3] | 101 ± 1 | -82 ± 1 |
| aniline | NC1=CC=C[C@@H]2N=NC[C@H]12 | 107 ± 3 | -24 ± 3 |
| formaldehyde oxide | C=[N+]1[N-]COO1 | 13 ± 2 | -60 ± 2 |
| pyridine | C1=C[C@@H]2N=NC[C@@H]2N=C1 | 99 ± 3 | -24 ± 3 |
| methylamine | N#N.[CH2-][NH2+]C | 110 ± 2 | -15 ± 2 |
| trimethylphosphine | C=NN=P(C)(C)C | 54 ± 2 | -84 ± 2 |
| dimethylamine | N#N.[CH2-][NH+](C)C | 103 ± 2 | 6 ± 2 |
| furan | C1=C[C@@H]2N=NC[C@@H]2O1 | 88 ± 2 | -91 ± 2 |
| nitric acid | CO[N+](=O)[O-].N#N | 42 ± 2 | -262 ± 2 |
| methyl azide | C=N/N=N/C.N#N | 94 ± 2 | -225 ± 2 |
| 1-methoxybutadiene | C=C[C@@H]1CN=N[C@H]1OC | 80 ± 3 | -132 ± 3 |
| diazomethane | N#[N+]CCN=[N-] | 99 ± 2 | -42 ± 9 |
| trimethylamine | N#N.[CH2-][N+](C)(C)C | 101 ± 2 | -40 ± 2 |
| isoprene | C=C(C)C1CCN=N1 | 61 ± 2 | -142 ± 2 |
| nitrone | C[N+](=O)CCN=[N-] | 68 ± 2 | -57 ± 2 |
| phosphine | C=NN=[PH3] | 93 ± 1 | 23 ± 1 |